Calculated reactions, lowest barriers found (gas phase, electronic energies; machine-learned potential, ±3 kJ/mol)

C=CN/N=C(/C)C(=C)O

| product | barrier (kJ/mol) | reaction energy (kJ/mol) |
|---|---|---|
| CC1=NNCCCC1=O | 167 | -90 |